Isomers by computed energy, kcal/mol (electronic energies, gas phase; best shapes found; from a machine-learned potential, ±0.5 kcal/mol)

CC(C=C=O)N=O < C/C(C#CO)=N\O < CC1C(=C=O)N1O < CC(C#CO)N=O < C[C@H]1N2O[C@@]12[C]O
0.0, 12.9, 22.8, 32.1, 69.9